Calculated reactions, lowest barriers found (gas phase, no zero-point energy; products apart; ±0.6 kcal/mol)

product, barrier, reaction energy (kcal/mol)

Reactions of CCO[Si@@H]1NC[C@]1(O)Cl
CCO[SiH]1NCC1=O.Cl	35.5	10.7
C=C(O)Cl.CCO[SiH]=N	61.4	39.0
C=C.O[Si@@H]1NC[C@]1(O)Cl	67.1	14.9
CCO[SiH](NC)C(=O)Cl	77.2	-16.0